Loss of acetaldehyde, calculated reaction energy (electronic energies, gas phase; products apart; closed-shell steps only)

reaction energy in kcal/mol
C=CSC(C)OC | CC=O.CCC=S | 1.5 ± 0.5
CCOC1=C=CC=N1 | C1#CN=CC1.CC=O | 41.2 ± 2.1
CC(=O)C(C)(C)S | CC(C)=S.CC=O | 24.9 ± 0.5
CO[C@H]1C[C@H]1O[C@@H](C)O | CC=O.CO[C@H]1C[C@H]1O | 13.7 ± 0.4
CCO[C@H](O)O[C@@H](C)O | CC=O.CCOC(O)O | 12.9 ± 0.4